[1,4] hydrogen shift, calculated (electronic energies, gas phase; closed-shell steps only; machine-learned potential, ±0.5 kcal/mol)

reaction energy in kcal/mol
C/C=C(S)/C(C=S)=N/C → C/C=C([S-])/C(C=S)=[NH+]/C: 5.0
COC(=C=N)N(C)S → CO/C(C=N)=[N+](\C)[S-]: -18.3
C=C=C=N[S+](N)[BH2-]N=C=O → C=C=C[N-][S+](N)/[BH-]=N\C#[O+]: 7.7
CNC(C)=C=NS → [CH2-]/[NH+]=C(C)\C=N\S: 5.3
C=C([SiH3])N(O)OC → CO/[N+]([O-])=C(/C)[SiH3]: -10.2
C=CNC1COCOC1=O → C/C=[NH+]\C1=C([O-])OCOC1: 13.5
C=CN(C=S)CP → C/C=[N+](/C=S)[CH-]P: 41.6
CP1C=CCCC1 → C=P1=CCCCC1: 37.1
C#C/N=C1\NPC(C)(CC)O1 → C#C/[NH+]=C1\N[P-]C(C)(CC)O1: 31.6
O=C1CN=CCN1 → OC1=[NH+][CH-]C=NC1: 42.5